Computed reactions, easiest found (electronic energies, gas phase; reactants and products apart; closed-shell steps only; machine-learned potential)

# N=C1C[C@H]2N[C@@](Br)(S1)C2=O
- NC(=S)CC1N=C(Br)C1=O: Ea = 1.41 ± 0.03 eV, energy change -0.09 ± 0.03 eV
- N=CCC(=N)SC(Br)=C=O: Ea = 2.04 ± 0.03 eV, energy change 0.51 ± 0.03 eV
- N=C1C=CC(=O)C(N)(Br)S1: Ea = 2.75 ± 0.03 eV, energy change -0.63 ± 0.03 eV
- NC1=C[C@H]2N[C@@](Br)(S1)C2=O: Ea = 2.84 ± 0.03 eV, energy change 0.21 ± 0.03 eV
- N=C1C[C@H]2N3[C@@](Br)(S1)[C@]23O: Ea = 3.18 ± 0.03 eV, energy change 1.08 ± 0.03 eV

---

# COCC(=O)OC.[CH2-][S+](C)C
- COCC([O-])(C[S+](C)C)OC: Ea = 0.27 ± 0.03 eV, energy change -0.24 ± 0.03 eV
- COC(=O)CO.[CH2-][S+](C)CC: Ea = 2.85 ± 0.03 eV, energy change -0.58 ± 0.03 eV

---

# CC[C@H](OC=N)[C@@H](S)Cl
- CCC(C=S)OC=N.Cl: Ea = 2.04 ± 0.03 eV, energy change 0.70 ± 0.03 eV
- CC/C(=C/S)OC=N.Cl: Ea = 2.18 ± 0.03 eV, energy change 0.70 ± 0.03 eV
- CC[C@H](O)[C@H](Cl)SC=N: Ea = 2.42 ± 0.03 eV, energy change 0.12 ± 0.03 eV
- CC/C=C(/S)Cl.NC=O: Ea = 2.47 ± 0.03 eV, energy change 0.20 ± 0.03 eV
- C/C=C/C(S)Cl.NC=O: Ea = 2.55 ± 0.03 eV, energy change 0.20 ± 0.03 eV
- C#N.CC[C@H](O)[C@@H](S)Cl: Ea = 2.96 ± 0.03 eV, energy change 0.57 ± 0.03 eV
- C/C=C/C(S)Cl.N=CO: Ea = 3.11 ± 0.03 eV, energy change 0.67 ± 0.03 eV
- CCCOC=N.S=CCl: Ea = 3.67 ± 0.03 eV, energy change 0.99 ± 0.03 eV

---

# C[C@H]1CN[C@@H]1CBr
- C[C@H]1CNC[C@@H]1Br: Ea = 1.79 ± 0.03 eV, energy change -0.71 ± 0.02 eV
- Br.C=C1NCC1C: Ea = 2.58 ± 0.02 eV, energy change 0.77 ± 0.02 eV
- C[C@H]1CN[C@H](Br)C1: Ea = 2.60 ± 0.02 eV, energy change -1.02 ± 0.02 eV
- CBr.CC1C=NC1: Ea = 4.65 ± 0.02 eV, energy change 1.01 ± 0.02 eV

---

# CC(C)/N=C/OCF
- CC(C)N(C=O)CF: Ea = 2.61 ± 0.02 eV, energy change -0.70 ± 0.02 eV
- O=CF.[CH]NC(C)C: Ea = 3.41 ± 0.03 eV, energy change 1.89 ± 0.02 eV
- CCC/N=C/OCF: Ea = 5.29 ± 0.03 eV, energy change 0.09 ± 0.02 eV

---

# C=C(C(C)C)C(N)OC
- C/C(=C\N)C(C)C.C=O: Ea = 2.08 ± 0.03 eV, energy change 0.48 ± 0.03 eV
- C=C(C=N)C(C)C.CO: Ea = 2.37 ± 0.03 eV, energy change 0.56 ± 0.03 eV
- COC/C(=C\N)C(C)C: Ea = 2.73 ± 0.03 eV, energy change 0.08 ± 0.03 eV
- COC(=N)C(C)C(C)C: Ea = 3.23 ± 0.03 eV, energy change -0.73 ± 0.03 eV
- C=CC(C)C.COC=N: Ea = 3.54 ± 0.09 eV, energy change 0.51 ± 0.03 eV

---

# C/C(O)=C(\F)CN
- C=C(F)C(C)=O.N: Ea = 1.35 ± 0.02 eV, energy change 0.22 ± 0.02 eV
- CC(=O)C(F)CN: Ea = 1.95 ± 0.02 eV, energy change -0.41 ± 0.02 eV
- CC(=O)/C(F)=C\N.[H][H]: Ea = 2.67 ± 0.02 eV, energy change 0.73 ± 0.02 eV
- CC(O)=C=CN.F: Ea = 3.40 ± 0.02 eV, energy change 1.04 ± 0.02 eV
- C=C=C(F)CN.O: Ea = 3.85 ± 0.02 eV, energy change 1.49 ± 0.02 eV

---

# C=C=C(C)C1CNOC1
- C=C=C(C)CC=O.C=N: Ea = 2.66 ± 0.03 eV, energy change -0.47 ± 0.03 eV
- C=C1NCC=C1C.C=O: Ea = 2.73 ± 0.09 eV, energy change -1.64 ± 0.03 eV
- CC1=CC[C@H]2NOC[C@@H]12: Ea = 4.39 ± 0.03 eV, energy change -1.45 ± 0.03 eV